Dissociation, calculated (electronic energies, gas phase; products in contact; from a machine-learned potential)

(barrier, reaction energy; kcal/mol)
COC(=O)[SiH2-](Cl)OP(=O)(O)O → COC(=O)[SiH2]OP(=O)(O)O.[Cl-]: 3 ± 1, -6 ± 1
CN1C2=C(OOF)SCC21 → C[N+]1=C2C(=O)SCC21.[O-]F: 6 ± 1, -19 ± 2
CCC(Cl)(CC)NC → CCC(CC)=[NH+]C.[Cl-]: 15 ± 1, 7 ± 1
COCOC(=[NH2+])C1CO1 → C=[O+]C.NC(=O)C1CO1: 19 ± 1, 16 ± 1
OCC(F)(Br)N=S → OCC(F)=[N+]=S.[Br-]: 27 ± 2, 22 ± 2
CP(O)C(C)(Cl)C#CN → CC(C#CN)=P(C)=[OH+].[Cl-]: 28 ± 1, 11 ± 1